Easiest reactions found, calculated (electronic energies, gas phase; reactants and products apart; closed-shell steps only; machine-learned potential)

reaction, barrier, reaction energy (kcal/mol)
C/C(=C/C1CCC1)[N+](=O)[O-] >> C/C(C=C1CCC1)=[N+](\[O-])O  37 ± 1  6 ± 1
C/C(=C/C1CCC1)[N+](=O)[O-] >> C/C(=C/C1CCC1)ON=O  55 ± 1  -1 ± 1
C/C(=C/C1CCC1)[N+](=O)[O-] >> C=C=CC1CCC1.O=NO  58 ± 1  30 ± 1
C/C(=C/C1CCC1)[N+](=O)[O-] >> CC1=[N+](\[O-])OCCC/C=C\1  60 ± 2  -3 ± 1
C/C(=C/C1CCC1)[N+](=O)[O-] >> CC1=[N+](\[O-])OCCC\C=C\1  60 ± 1  26 ± 1
C=C(C)C(C)=O.c1c[nH]cn1 >> C/C(O)=C(\C)Cc1cnc[nH]1  36 ± 1  -14 ± 1
CC1(C)O[C@H]2N[C@H](O)[C@@H]1N2 >> CC1(C)O[C@@H](N)N[C@H]1C=O  38 ± 1  2 ± 1
CC1(C)O[C@H]2N[C@H](O)[C@@H]1N2 >> CC(C)(O)[C@H]1N=CN[C@@H]1O  40 ± 1  -6 ± 1
CC1(C)O[C@H]2N[C@H](O)[C@@H]1N2 >> CC1(C)O[C@H]2N=C[C@@H]1N2.O  59 ± 1  19 ± 1
CC1(C)O[C@H]2N[C@H](O)[C@@H]1N2 >> CC1(C)OC=N[C@H](O)[C@@H]1N  64 ± 1  -4 ± 1
CC1(C)O[C@H]2N[C@H](O)[C@@H]1N2 >> C=C(C)[C@H]1N[C@@H](O)N[C@@H]1O  70 ± 1  7 ± 1
CC1(C)O[C@H]2N[C@H](O)[C@@H]1N2 >> C.CC(=O)[C@H]1N=CN[C@@H]1O  71 ± 1  5 ± 1
C#C/N=C/C.O=C1NCC1F >> C[C@H]1N=C=C[C@@]2(NC[C@H]2F)O1  31 ± 1  10 ± 1
C#C/N=C/C.O=C1NCC1F >> C[C@H]1N=C=C[C@@]2(NC[C@@H]2F)O1  33 ± 1  5 ± 1
C#C/N=C/C.O=C1NCC1F >> C[C@H]1N=C=CO[C@]12NC[C@@H]2F  51 ± 1  15 ± 1
C/C(=C\B(O)O)S(C)(=O)=O >> C=S(=O)(O)/C(C)=C/B(O)O  67 ± 1  49 ± 1
C/C(=C\B(O)O)S(C)(=O)=O >> C#CC.CS(=O)OB(O)O  83 ± 1  14 ± 1
C/C(=C\B(O)O)S(C)(=O)=O >> CS(=O)(O)=C1CC1B(O)O  98 ± 1  63 ± 1
C/C(=C\B(O)O)S(C)(=O)=O >> COS(C)(=O)=C=CB(O)O  111 ± 1  74 ± 1
C=C(C)c1ccc(F)cc1 >> CC1=C2C=CC(F)=CC2C1  59 ± 1  41 ± 1
C=C(C)C(=C)C.C=COC >> COC1CCC(C)=C(C)C1  27 ± 1  -40 ± 1
C=C(C)C(=C)C.C=COC >> C=C(C)C(=C)CC(C)OC  41 ± 1  -21 ± 1
C=C(C)C(=C)C.C=COC >> CO[C@H]1CC[C@]2(C)C[C@]12C  65 ± 2  -31 ± 1
CC(=O)OC(C)(C)O >> CC(=O)O.CC(C)=O  18 ± 1  10 ± 1
CC(=O)OC(C)(C)O >> C=C=O.CC(C)(O)O  78 ± 1  39 ± 1